Isomers by computed energy, kJ/mol (gas phase, electronic energies; best shapes found; ±3 kJ/mol)

CNSc1nc(C)oc1C#N < C=C1NC(SNC)=C(C#N)O1 < C=c1nc(SNC)c(=C=N)o1
0, 107, 174